Calculated reactions (gas phase, electronic energies)

Start: CCO[C@@H](C)S[C@@]1(C)NO1

| product | barrier (kcal/mol) | kind |
|---|---|---|
| CCOC(C)SNC(C)=O | 36 ± 2 |  |
| C=CSC1(C)NO1.CCO | 72 ± 1 | loss of ethanol |